Lowest calculated barriers found (electronic energies, gas phase; from a machine-learned potential, ±3 kJ/mol)

C=C=C([SiH3])OC(=C)CC
- CCC(=O)CCC#C[SiH3]: activation energy 110 kJ/mol; ΔE = -131 kJ/mol  ([3,3] sigmatropic shift)